[1,4] hydrogen shift, calculated (electronic energies, gas phase; closed-shell steps only)

(barrier; kcal/mol)
C=N/C=C(\F)C#N → C#[N+][CH-]C(F)C#N: 65 ± 1
CN/C(CO)=C(/N)[SiH3] → C/[NH+]=C(\C[O-])C(N)[SiH3]: 52 ± 1
C=C(O)C(N)C#CSS → C=C(O)C(N)C=C=S=S: 51 ± 1
C=C(F)C(C)OC(C)=C=S → C=C(F)/C(C)=[O+]\C(C)=C\[S-]: 33 ± 1
C=C(NN)C1(C)CCCC1 → C/C(=[NH+]/[NH-])C1(C)CCCC1: 73 ± 1
CNC1C=C(CF)C(PS)=C1 → CNC1C=C(CF)C(=[PH]=S)C1: 36 ± 1
C=C1NCCC=C1Cl → C[C-]1[NH+]=CCC=C1Cl: 84 ± 1
CNC(C)=C=CC=O → C=[NH+]/C(C)=C/C=C\[O-]: 34 ± 1
NN1CCC=C1F → N=[N+]1CCC[C-]1F: 70 ± 1
C=C(C)/C(SC)=C(\C)Br → C=[S+][C-](C(=C)C)C(C)Br: 85 ± 2